Calculated reactions, lowest barriers found (gas phase, electronic energies; reactants and products apart; closed-shell steps only)

CN1NC1=C=O.N=COC=O

| product | barrier (kcal/mol) | reaction energy (kcal/mol) | kind |
|---|---|---|---|
| CN1N=C1C(=O)OCOC=N | 38.6 ± 0.8 | -25.5 ± 0.8 | addition |

* * *

CC1=CBC[C@H]1[C@](C)(S)Cl

| product | barrier (kcal/mol) | reaction energy (kcal/mol) | kind |
|---|---|---|---|
| C=C(C)[C@H]1CBS[C@]1(C)Cl | 24.1 ± 0.7 | -19.1 ± 0.7 |  |
| CC(=S)C1CBC=C1C.Cl | 37.9 ± 0.7 | 11.3 ± 0.7 | loss of hydrogen chloride |
| CC(=S)Cl.CC1=CCBC1 | 40.6 ± 0.7 | 24.5 ± 0.7 |  |
| C=C(S)C1CBC=C1C.Cl | 41.6 ± 0.7 | 14.5 ± 0.7 | loss of hydrogen chloride |
| C=C(S)Cl.CC1=CCBC1 | 60.9 ± 0.7 | 33.1 ± 0.7 |  |
| C=C(Cl)C1CBC=C1C.S | 68.7 ± 2.1 | 18.1 ± 0.7 | loss of hydrogen sulfide |
| CC1=CBC[C@@H](S)[C@]1(C)Cl | 87.9 ± 0.7 | -4.6 ± 0.7 |  |

* * *

OC1NC1=S.OCC1(O)C=N1

| product | barrier (kcal/mol) | reaction energy (kcal/mol) | kind |
|---|---|---|---|
| OC[C@]1(O)N[C@H]1N1C(=S)[C@H]1O | 32.1 ± 0.9 | -28.1 ± 0.8 | addition |

* * *

COCCC(=O)/C=C(\C)[O-]

| product | barrier (kcal/mol) | reaction energy (kcal/mol) | kind |
|---|---|---|---|
| C=C([O-])CC(=O)CCOC | 68.5 ± 0.4 | 18.2 ± 0.4 | [1,3] hydrogen shift |

* * *

C=C(C)C1(Cl)CCN1

| product | barrier (kcal/mol) | reaction energy (kcal/mol) | kind |
|---|---|---|---|
| C=C(C)C1=NCC1.Cl | 15.6 ± 0.6 | 11.7 ± 0.6 | loss of hydrogen chloride |
| C=C(C)C(=N)CCCl | 62.4 ± 0.6 | -13.9 ± 0.6 |  |

* * *

CCN(CNO)C(=S)C#N

| product | barrier (kcal/mol) | reaction energy (kcal/mol) | kind |
|---|---|---|---|
| C=C.N#C/C(S)=N\CNO | 60.5 ± 0.7 | 36.9 ± 0.7 | loss of ethylene |
| CCN(C=N)C(=S)C#N.O | 62.3 ± 0.7 | -31.8 ± 0.7 | loss of water |